Calculated reactions, lowest barriers found (electronic energies, gas phase; products apart; ±0.4 kcal/mol)

Reactant: CCCC(=O)OC(C)=O
Product: C=C=O.CCCC(=O)O
Barrier: 38.8 kcal/mol
Reaction energy: 25.4 kcal/mol

Reactant: CCCC(=O)OC(C)=O
Product: CC(=O)O.CCC=C=O
Barrier: 39.6 kcal/mol
Reaction energy: 26.4 kcal/mol

Reactant: CCCC(=O)OC(C)=O
Product: C=C.C=C(O)OC(C)=O
Barrier: 67.6 kcal/mol
Reaction energy: 43.3 kcal/mol

Reactant: CCCC(=O)OC(C)=O
Product: CC/C=C(/O)OC(C)=O
Barrier: 74.9 kcal/mol
Reaction energy: 18.4 kcal/mol

Reactant: CCCC(=O)OC(C)=O
Product: C=C(O)OC(=O)CCC
Barrier: 76.7 kcal/mol
Reaction energy: 18.9 kcal/mol